Loss of propene, calculated reaction energy (electronic energies, gas phase; products apart; closed-shell steps only; ±0.6 kcal/mol)

reaction energy in kcal/mol
- CCCC(Cl)C(C)=O → C/C(O)=C\Cl.C=CC: 36.4
- C=C(C)N(C)CCC → C=CC.CN=C(C)C: 14.9
- CCCSC(=O)O → C=CC.OC(O)=S: 30.7
- C=C(C)C(=N)OCCC → C=C(C)C(N)=O.C=CC: 4.6
- CCCSC(C)(O)Br → C=CC.CC(O)(S)Br: 24.0
- C=CCC(=C)C(=O)F → C#CC(=O)F.C=CC: 45.2